Lowest calculated barriers found (electronic energies, gas phase; reactants and products apart)

product, barrier, reaction energy (kcal/mol)

From C[C@@H]1[C@@H]2C=N[C@H]12
CC1C=CN=C1	27.9 ± 2.1	-45.3 ± 0.4  (ring opening)
C=CC1C=CN1	46.4 ± 0.5	-9.5 ± 0.4
C=CC1C=NC1	49.6 ± 0.4	-16.2 ± 0.4
C/C=C1/C=NC1	60.6 ± 2.0	-19.3 ± 0.4
C/C=C1/C=CN1	61.0 ± 0.6	-12.9 ± 0.4

From C/C(NO)=C(/N)OCN
C=N.CC(NO)C(N)=O	29.8 ± 0.6	-5.5 ± 0.6
C/C(=N/O)C(=N)OCN.[H][H]	73.2 ± 0.6	15.0 ± 0.6  (loss of hydrogen)

From C=NC1(S)CS1.CC(S)CC#N
C[C@@H](CC#N)SCN[C@@]1(S)CS1	22.9 ± 0.8	-17.8 ± 0.8  (addition)
C[C@@H](S)C=C=NCN[C@]1(S)CS1	36.3 ± 0.9	11.5 ± 0.8  (addition)
CC(S)CC1=NSCC(S)=NC1	41.7 ± 0.9	-18.8 ± 0.8
C=N[C@@]1(SC(=N)C[C@H](C)S)CS1	46.4 ± 0.8	-6.9 ± 0.8  (addition)

From CC(C)NOC=C=N
CC(C)=N.N=CC=O	26.9 ± 0.6	-45.5 ± 0.6
CC(C)[N-]OCC#[NH+]	61.3 ± 0.6	31.2 ± 2.1  ([1,3] hydrogen shift)